Calculated reactions, lowest barriers found (gas phase, electronic energies; relative to separate molecules; ±4 kJ/mol)

**CNOC#CO.O=CC=C1CC1**

| product | barrier (kJ/mol) | reaction energy (kJ/mol) |
|---|---|---|
| CNOC(=C=O)C1(CC=O)CC1 | 44 | -284 |